Calculated reaction energies (gas phase, electronic energies; relative to the pair in contact; products in contact; ±0.03 eV)

{
  "reactant": "CC#[O+].NC(=O)CCC(=O)O",
  "reactions_ev": [
    {
      "product": "CC(=O)OC(=[NH2+])CCC(=O)O",
      "reaction_energy": -0.66,
      "type": "addition"
    },
    {
      "product": "CC(=O)O.[NH2+]=C1CCC(=O)O1",
      "reaction_energy": -0.13
    }
  ]
}


{
  "reactant": "CC(=O)N[SiH3].[C-]#N",
  "reactions_ev": [
    {
      "product": "C#N.C/C([O-])=N/[SiH3]",
      "reaction_energy": 0.27,
      "type": "hydrogen transfer between molecules"
    }
  ]
}